Computed barriers and reaction energies (gas phase, no zero-point energy; reactants and products apart; closed-shell steps only)

C=C(C(C)C(=[CH2:3])[OH:4])[C:2](C)=[CH2:1]>>C=C1C(C)C(=[O:4])[CH2:3][C:2]1(C)[CH3:1]
broken O4–H5; formed C1–H5, C2–C3
barrier 45.3 ± 0.4 kcal/mol   energy change -27.8 ± 0.4 kcal/mol

C=C(C)C(=C)[CH:1](C)[C:2](=C)[OH:3]>>C=C(C)C(=C)[CH2:1]C.C=[C:2]=[O:3]
broken C1–C2, O3–H4; formed C1–H4
barrier 90.0 ± 0.4 kcal/mol   energy change 15.8 ± 0.4 kcal/mol

C[CH:1]([CH3:2])[CH:3]1CC[CH:4]=N1>>C1C[CH2:4]N=[CH:3]1.C[CH:1]=[CH2:2]
broken C1–C3, C2–H5; formed C4–H5
barrier 61.6 ± 0.6 kcal/mol   energy change 27.3 ± 0.6 kcal/mol

C[CH:1](C)[CH:2]1C[CH2:3]C=N1>>C1=[CH:3]C[CH:2]=N1.C[CH2:1]C
broken C1–C2, C3–H4; formed C1–H4
barrier 78.0 ± 0.6 kcal/mol   energy change 23.0 ± 0.6 kcal/mol

CC(C)[CH:1]1N=C[CH2:3][CH2:2]1>>CC(C)/[CH:1]=N/C=[CH:3]\[CH3:2]
broken C1–C2, C3–H4; formed C2–H4
barrier 91.4 ± 0.6 kcal/mol   energy change 15.1 ± 0.6 kcal/mol

C/C(=C/N[O-:1])[S+]=[O:2].OPC(S)[C:4]#[CH:3]>>C/C1=C/N[O:1]/[C:4](C(S)PO)=[CH:3]\[O:2]S1
formed O1–C4, O2–C3
barrier 38.5 ± 0.9 kcal/mol   energy change -23.1 ± 0.9 kcal/mol

C[C@@:1]1(O)[C:2](=O)[CH2:3][C@@H:4]1CN>>C/[C:1](O)=[CH:4]/CN.O=[C:2]=[CH2:3]
broken C1–C2, C3–C4
barrier 51.2 ± 0.6 kcal/mol   energy change 18.0 ± 0.7 kcal/mol

C[C@]1(O)[C@@H](C[NH2:3])C[C:1]1=[O:2]>>C[C@]1(O)[C@@H]2C[C@@:1]1([OH:2])[NH:3]C2
broken N3–H4; formed C1–N3, O2–H4
barrier 53.2 ± 0.6 kcal/mol   energy change 4.3 ± 0.6 kcal/mol

C[C@:1]1(O)[C@@H](CN)[CH2:3][C:2]1=O>>C[C@:1]1(O)[C@@H](CN)[C@H:3]1[CH:2]=O
broken C1–C2, C3–H4; formed C1–C3, C2–H4
barrier 71.7 ± 0.6 kcal/mol   energy change 7.8 ± 0.7 kcal/mol

C[C@:1]1([OH:2])[C@@H](CN)[CH2:4][C:3]1=O>>C[C:1](C(CN)[CH3:4])=[O:2].[O+]#[C-:3]
broken C1–C3, O2–H5, C3–C4; formed C4–H5
barrier 78.2 ± 0.6 kcal/mol   energy change -10.1 ± 0.7 kcal/mol

C[C@:1]1(O)[C@@H](CN)[CH2:3][C:2]1=O>>C[C@:1]1(O)[C@@H](CN)[C@@H:3]1[CH:2]=O
broken C1–C2, C3–H4; formed C1–C3, C2–H4
barrier 82.2 ± 0.6 kcal/mol   energy change 6.5 ± 0.7 kcal/mol

NC[C@H]1CC(=O)[C@@:2]1([CH3:1])[OH:3]>>NCC1CC(=O)[C:2]1=[O:3].[CH4:1]
broken C1–C2, O3–H4; formed C1–H4
barrier 92.5 ± 0.6 kcal/mol   energy change 15.3 ± 0.6 kcal/mol

CB1C/[C:2]1=[CH:3]\Br.CC(CF)[OH:1]>>CB1C[C@@H:2]1[C@@H:3](Br)[O:1][C@@H](C)CF
broken O1–H4; formed O1–C3, H4–C2
barrier 48.9 ± 0.8 kcal/mol   energy change -23.0 ± 0.8 kcal/mol

C=[C:1]1C(/N=C/C)=C[O:2]1>>C=[C:1]=C(C=[O:2])/N=C/C
broken C1–O2
barrier 28.3 ± 0.6 kcal/mol   energy change -12.0 ± 0.6 kcal/mol

N[C@@H:1]1C[C@H:2]1C(CC(=O)F)=[O:3]>>N[CH:1]1C[CH:2]=C(CC(=O)F)[O:3]1
broken C1–C2; formed C1–O3
barrier 31.1 ± 0.7 kcal/mol   energy change -10.6 ± 0.7 kcal/mol

N[C@@H]1C[C@H]1C(=[O:1])[CH2:2]C(=O)F>>N[C@@H]1C[C@H]1/C([OH:1])=[CH:2]/C(=O)F
broken C2–H3; formed O1–H3
barrier 58.3 ± 0.7 kcal/mol   energy change 2.2 ± 0.7 kcal/mol

O=C(F)CC(=O)[C@@H]1[C@@H:2]([NH2:1])[CH2:3]1>>O=C(F)CC(=O)C([CH:2]=[NH:1])[CH3:3]
broken N1–H4, C2–C3; formed C3–H4
barrier 64.2 ± 0.7 kcal/mol   energy change -7.6 ± 0.7 kcal/mol

N[C@@H]1C[C@H:1]1[C:2](=O)[CH2:3]C(F)=[O:4]>>FC(=[CH2:3])[OH:4].NC1C[C:1]1=[C:2]=O
broken C1–H5, C2–C3; formed O4–H5
barrier 70.9 ± 0.7 kcal/mol   energy change 62.7 ± 0.7 kcal/mol

N[C@@H]1C[C@H]1C(=O)[CH2:1]C(F)=[O:2]>>N[C@@H]1C[C@H]1C(=O)/[CH:1]=C(/F)[OH:2]
broken C1–H3; formed O2–H3
barrier 72.8 ± 0.7 kcal/mol   energy change 7.0 ± 0.7 kcal/mol

CC1O[N:2]=[CH:1]1.CC[C:3]#C[PH2:4]>>CC[C:3](=C=[PH:4])[N:2]1OC(C)[CH2:1]1
broken P4–H5; formed C1–H5, N2–C3
barrier 25.2 ± 0.7 kcal/mol   energy change -16.4 ± 0.7 kcal/mol

CC1O[N:2]=[CH:1]1.CC[C:3]#C[PH2:4]>>CC[C:3](=C=[PH:4])[C@H:1]1[C@@H](C)O[NH:2]1
broken P4–H5; formed C1–C3, N2–H5
barrier 26.7 ± 0.7 kcal/mol   energy change -17.0 ± 0.7 kcal/mol

CC1O[N:2]=[CH:1]1.C[CH2:3]C#[C:4]P>>CC1O[N:2]([C:4](P)=C=[CH:3]C)[CH2:1]1
broken C3–H5; formed C1–H5, N2–C4
barrier 38.0 ± 0.7 kcal/mol   energy change -9.5 ± 0.7 kcal/mol

CC[C:3]#[C:4]P.C[CH:1]1C=[N:2]O1>>CC/[CH:3]=[C:4](\P)[N:2]1C=[C:1](C)O1
broken C1–H5; formed N2–C4, H5–C3
barrier 39.7 ± 0.7 kcal/mol   energy change -20.9 ± 0.7 kcal/mol

F/C(C#[N:2])=C/[CH3:1]>>FC(=C=[NH:2])C=[CH2:1]
broken C1–H3; formed N2–H3
barrier 65.4 ± 0.4 kcal/mol   energy change 30.3 ± 0.4 kcal/mol

C/[CH:1]=[C:2](\C#N)[F:3]>>C[C:1]#[C:2]C#N.[FH:3]
broken C1–H4, C2–F3; formed F3–H4
barrier 79.8 ± 0.4 kcal/mol   energy change 19.6 ± 0.4 kcal/mol

BrC1=NN2SN2[C:2]1=[S:1].C#CO[C:3]#C[CH3:4]>>C#CO[C:3](=C=[CH2:4])[C:2]1([SH:1])C(Br)=NN2SN21
broken C4–H5; formed S1–H5, C2–C3
barrier 21.1 ± 1.0 kcal/mol   energy change -27.2 ± 1.0 kcal/mol

C=NC[C:3](Cl)=[S:4].C[CH:2](C=[CH2:1])SN>>C=NC[CH:3](Cl)[S:4][CH2:1]/C=[C:2](\C)SN
broken C2–H5; formed C1–S4, H5–C3
barrier 23.1 ± 0.8 kcal/mol   energy change -22.5 ± 0.8 kcal/mol

CC(SN)[CH:2]=[CH2:1].S=C(Cl)[CH2:4]N=[CH2:3]>>C[C@@H](SN)[C@@H:2]([CH3:1])[CH2:3]/N=[CH:4]/C(=S)Cl
broken C4–H5; formed C1–H5, C2–C3
barrier 28.4 ± 0.8 kcal/mol   energy change -29.9 ± 0.8 kcal/mol

CC(=[CH2:1])[N:2]1N[C:3]1=[CH2:4]>>CC([CH3:1])=[N:2]N[C:3]#[CH:4]
broken N2–C3, C4–H5; formed C1–H5
barrier 54.1 ± 0.5 kcal/mol   energy change -5.9 ± 0.5 kcal/mol